Easiest reactions found, calculated (electronic energies, gas phase; products apart; closed-shell steps only; machine-learned potential)

# C=C(SSCN)C(F)Cl
  CC(=S)C(F)Cl.NC=S   ΔE = 7 ± 1 kcal/mol, barrier 34 ± 1 kcal/mol
  C=C(SS)C(F)Cl.C=N   ΔE = 25 ± 1 kcal/mol, barrier 41 ± 1 kcal/mol
  NCSCC(=S)C(F)Cl   ΔE = 4 ± 1 kcal/mol, barrier 59 ± 2 kcal/mol
  C[C@]1([C@H](F)Cl)NCSS1   ΔE = -15 ± 1 kcal/mol, barrier 65 ± 1 kcal/mol
  C[C@]1([C@@H](F)Cl)NCSS1   ΔE = -14 ± 1 kcal/mol, barrier 68 ± 1 kcal/mol

# C/C(=C/O)C(F)N=N
  C[C@]1(C=O)[C@H](F)N1N   ΔE = 9 ± 1 kcal/mol, barrier 18 ± 1 kcal/mol
  C/C(C=O)=C/N=N.F   ΔE = 3 ± 1 kcal/mol, barrier 36 ± 1 kcal/mol
  CC(=C/O)/C(F)=N\N   ΔE = -13 ± 1 kcal/mol, barrier 73 ± 1 kcal/mol

# S=C(S)C1OCN=NS1
  S=C([S-])C1OC[NH+]=NS1   ΔE = 27 ± 2 kcal/mol, barrier 34 ± 1 kcal/mol
  S=C([S-])C1OCN=[NH+]S1   ΔE = 33 ± 1 kcal/mol, barrier 37 ± 1 kcal/mol
  C=NN=S.O=CC(=S)S   ΔE = 32 ± 1 kcal/mol, barrier 40 ± 1 kcal/mol
  SC1SS2=NN=COC12   ΔE = 17 ± 1 kcal/mol, barrier 51 ± 2 kcal/mol

# C=NC1=C(O)NC1
  C=NC(=C)C(=N)O   ΔE = -25 ± 1 kcal/mol, barrier 29 ± 1 kcal/mol
  C=NC(=C=O)CN   ΔE = -9 ± 1 kcal/mol, barrier 54 ± 1 kcal/mol
  OC12CN=C1CN2   ΔE = 34 ± 1 kcal/mol, barrier 59 ± 1 kcal/mol
  C/N=C1\CN=C1O   ΔE = -12 ± 1 kcal/mol, barrier 82 ± 1 kcal/mol

# O=C(Cl)C(=O)C1=NNCC1
  [O-]/C(Cl)=C(/O)C1=CC[NH+]=N1   ΔE = 43 ± 2 kcal/mol, barrier 61 ± 2 kcal/mol
  O=C(Cl)C(=O)C1=CC[NH2+][N-]1   ΔE = 41 ± 1 kcal/mol, barrier 62 ± 1 kcal/mol
  O=C(Cl)/C([O-])=C1/CCN=[NH+]1   ΔE = 11 ± 1 kcal/mol, barrier 64 ± 1 kcal/mol
  C=[NH+][N-]C(=C)C(=O)C(=O)Cl   ΔE = 37 ± 1 kcal/mol, barrier 69 ± 1 kcal/mol
  [O-]/C(C1=[N+]=NCC1)=C(/O)Cl   ΔE = 52 ± 2 kcal/mol, barrier 83 ± 1 kcal/mol
  O=C(Cl)/C(O)=C1/CCN=N1   ΔE = 7 ± 1 kcal/mol, barrier 92 ± 1 kcal/mol

# OCCC(O)(F)CS
  F.O=C(CS)CCO   ΔE = 11 ± 1 kcal/mol, barrier 45 ± 1 kcal/mol
  F.OCC/C(O)=C\S   ΔE = 20 ± 1 kcal/mol, barrier 60 ± 1 kcal/mol
  F.OC/C=C(/O)CS   ΔE = 24 ± 1 kcal/mol, barrier 61 ± 1 kcal/mol
  C=CC(O)(F)CS.O   ΔE = 18 ± 1 kcal/mol, barrier 73 ± 1 kcal/mol
  O.OCC/C(F)=C/S   ΔE = 25 ± 1 kcal/mol, barrier 79 ± 1 kcal/mol
  O=C(F)CCO.[CH2-][SH2+]   ΔE = 72 ± 1 kcal/mol, barrier 80 ± 1 kcal/mol
  O.OC/C=C(\F)CS   ΔE = 27 ± 1 kcal/mol, barrier 82 ± 1 kcal/mol
  OCCC(F)(S)CO   ΔE = 13 ± 1 kcal/mol, barrier 87 ± 1 kcal/mol